Calculated reactions, lowest barriers found (electronic energies, gas phase; reactants and products apart)

C=C1/C(=C(\C)O)C1(C)O
1. C=C1C(C)=C1C(C)=O.O; ΔE 42 ± 2 kJ/mol, barrier 135 ± 2 kJ/mol

---

C[C@@H]1O[C@@](C)(Cl)[C@H]1C
1. C=C1O[C@@H](C)[C@@H]1C.Cl; ΔE 90 ± 2 kJ/mol, barrier 145 ± 2 kJ/mol
2. CC(=O)[C@@H](C)[C@H](C)Cl; ΔE -64 ± 2 kJ/mol, barrier 230 ± 2 kJ/mol
3. C/C=C/C.CC(=O)Cl; ΔE 15 ± 2 kJ/mol, barrier 245 ± 2 kJ/mol
4. C/C=C(/C)Cl.CC=O; ΔE 52 ± 2 kJ/mol, barrier 271 ± 2 kJ/mol

---

CCCC(C)(C)C(=S)OCC
1. C=C.CCCC(C)(C)C(=O)S; ΔE 65 ± 3 kJ/mol, barrier 203 ± 3 kJ/mol
2. C=CC.CCOC(S)=C(C)C; ΔE 165 ± 3 kJ/mol, barrier 249 ± 3 kJ/mol
3. C=C.CCCC(C)(C)C(O)=S; ΔE 78 ± 3 kJ/mol, barrier 287 ± 3 kJ/mol
4. CC=O.CCCC(C)(C)[C]S; ΔE 292 ± 3 kJ/mol, barrier 366 ± 3 kJ/mol

---

N=C=C=C=CO.OC=C=NCO
1. N=C1C#CC(O)/C(=C/O)N1CO; ΔE -140 ± 4 kJ/mol, barrier 72 ± 4 kJ/mol

---

CC1CC(=S)N=CO1
1. C=CC.O=CN=C=S; ΔE 81 ± 2 kJ/mol, barrier 197 ± 2 kJ/mol
2. CC1C=C(S)N=CO1; ΔE 29 ± 2 kJ/mol, barrier 244 ± 2 kJ/mol
3. C=CCC(=S)NC=O; ΔE 1 ± 2 kJ/mol, barrier 263 ± 2 kJ/mol
4. C=CCC(=S)/N=C\O; ΔE 41 ± 2 kJ/mol, barrier 269 ± 3 kJ/mol
5. C=NC(=S)CC(C)=O; ΔE 44 ± 2 kJ/mol, barrier 311 ± 2 kJ/mol
6. C[C@@H]1OCN=C2S[C@H]21; ΔE 143 ± 2 kJ/mol, barrier 319 ± 2 kJ/mol
7. C/C=C/C(=S)NC=O; ΔE -18 ± 2 kJ/mol, barrier 326 ± 2 kJ/mol
8. C/C=C\C(=S)NC=O; ΔE -6 ± 2 kJ/mol, barrier 333 ± 2 kJ/mol

---

C[C@@H]1C(=O)O[C@](C)(O)N1C
1. CNC(C)C(=O)OC(C)=O; ΔE 35 ± 3 kJ/mol, barrier 155 ± 3 kJ/mol
2. C.CC1C(=O)OC(=O)N1C; ΔE -20 ± 3 kJ/mol, barrier 328 ± 3 kJ/mol

---

C[C@@]12C[C@H]1[C@H]2Br
1. CC1(Br)C=CC1; ΔE -63 ± 2 kJ/mol, barrier 123 ± 2 kJ/mol
2. C=C(C)/C=C/Br; ΔE -99 ± 2 kJ/mol, barrier 178 ± 2 kJ/mol
3. C=C(C)/C=C\Br; ΔE -87 ± 2 kJ/mol, barrier 258 ± 9 kJ/mol
4. CC1=CCC1Br; ΔE -73 ± 2 kJ/mol, barrier 276 ± 2 kJ/mol

---

CC1(C)CCCBC1=O
1. CC1(C)CCC[BH-]1C#[O+]; ΔE -32 ± 3 kJ/mol, barrier 61 ± 3 kJ/mol
2. BC1CCC(C)(C)C1=O; ΔE 10 ± 3 kJ/mol, barrier 152 ± 3 kJ/mol
3. CC1(C)CCCC12BO2; ΔE -41 ± 3 kJ/mol, barrier 193 ± 3 kJ/mol
4. CC1(C=O)CBCCC1; ΔE -14 ± 3 kJ/mol, barrier 255 ± 3 kJ/mol
5. CC1(C)CCCB=C1O; ΔE 148 ± 3 kJ/mol, barrier 335 ± 3 kJ/mol

---

C=C1C(=C)C1N.NP1CO1
1. CC1=C(CNP2CO2)C1N; ΔE -82 ± 3 kJ/mol, barrier 198 ± 3 kJ/mol
2. CC1=C(C[C@@H]2OP2N)[C@H]1N; ΔE -127 ± 3 kJ/mol, barrier 229 ± 3 kJ/mol
3. C=C1[C@@H](N)[C@]1(C)NP1CO1; ΔE -122 ± 3 kJ/mol, barrier 235 ± 9 kJ/mol

---

CC1CN(CO)C1
1. C=O.CC1CNC1; ΔE 88 ± 2 kJ/mol, barrier 174 ± 2 kJ/mol
2. CC(C)C/N=C/O; ΔE -103 ± 2 kJ/mol, barrier 273 ± 9 kJ/mol
3. C=CC.C=NCO; ΔE 67 ± 2 kJ/mol, barrier 275 ± 9 kJ/mol
4. C1CN2CC1C2.O; ΔE 47 ± 2 kJ/mol, barrier 317 ± 2 kJ/mol

---

C=C=C1OC1O.O/C=C/C1=CC1
1. C=C=C(O)C=O.O/C=C/C1=CC1; ΔE -138 ± 2 kJ/mol, barrier 26 ± 2 kJ/mol
2. O[C@@H]1C=C2C[C@@H]2/C(=C2/O[C@@H]2O)C1; ΔE -240 ± 2 kJ/mol, barrier 78 ± 3 kJ/mol

---

C/C=C1\N=CS1.C=C(Cl)OCC
1. CCO[C@@]1(Cl)C[C@H]2N=C(S2)[C@H]1C; ΔE 42 ± 4 kJ/mol, barrier 135 ± 9 kJ/mol
2. CCO[C@@]1(Cl)C[C@H](C)C2=N[C@H]1S2; ΔE 6 ± 4 kJ/mol, barrier 156 ± 4 kJ/mol